Computed activation energies (gas phase, electronic energies; machine-learned potential)

From CC/C(=C(\C)Br)N(O)[SiH2]C

| product | barrier (kcal/mol) | kind |
|---|---|---|
| CC/C(N[SiH](C)O)=C(\C)Br | 30.6 ± 2.1 |  |
| CCC(/N=[SiH]/C)=C(\C)Br.O | 73.1 ± 0.7 | loss of water |

From NC1OSC=C(N(N)O)OS1

| product | barrier (kcal/mol) | kind |
|---|---|---|
| N=NC1=CSOC(N)SO1.O | 38.5 ± 0.8 | loss of water |
| N.NC1OSC=C(N=O)OS1 | 41.9 ± 0.8 | loss of ammonia |